[1,3] hydrogen shift, calculated reaction energy and barrier (electronic energies, gas phase; closed-shell steps only; from a machine-learned potential)

(reaction energy, barrier; eV)
CC1=C=NC(=O)S1>>C=C1C=NC(=O)S1  -2.46 ± 0.09  1.41 ± 0.09
O=c1ccoc(CF)c1>>OC1=C=COC(CF)=C1  1.96 ± 0.03  2.82 ± 0.03
C/C=C(\CC)C(NC)=C(Cl)Cl>>C/C=C(CC)/C(=N\C)C(Cl)Cl  -0.02 ± 0.03  2.40 ± 0.03
CC(C)=NC(O)(F)CO>>C=C(C)NC(O)(F)CO  0.15 ± 0.03  2.87 ± 0.03
O=c1cc(S)cc[nH]1>>O=C1CC(=S)C=CN1  0.31 ± 0.02  2.43 ± 0.02
COC/[NH+]=C(/C)SC>>C=C([NH2+]COC)SC  0.93 ± 0.02  3.47 ± 0.02